Lowest calculated barriers found (gas phase, no zero-point energy; products apart, ions in contact; closed-shell steps only)

Start: CO[C@@]1(Br)SCC[C@H]1N
1. CO[C-]1C(N)CC[S+]1Br; reaction energy 20 ± 1 kcal/mol   Ea = 24 ± 1 kcal/mol  ([1,2] shift of a group)
2. COC(=S)C(N)CCBr; reaction energy 3 ± 1 kcal/mol   Ea = 62 ± 1 kcal/mol
3. COC1(Br)C=CCS1.N; reaction energy 18 ± 1 kcal/mol   Ea = 70 ± 1 kcal/mol  (loss of ammonia)
4. CO/C(Br)=C(/N)CCS; reaction energy 18 ± 1 kcal/mol   Ea = 72 ± 1 kcal/mol
5. COCCC(N)C(=S)Br; reaction energy 19 ± 1 kcal/mol   Ea = 79 ± 1 kcal/mol


Start: CC(Br)C(N)(N)O
1. CC(Br)C(N)=O.N; reaction energy -3 ± 1 kcal/mol   Ea = 37 ± 1 kcal/mol  (loss of ammonia)
2. C[C@@H]1[NH2+][C@]1(N)O.[Br-]; reaction energy 40 ± 1 kcal/mol   Ea = 42 ± 1 kcal/mol  (loss of bromide)
3. CC(Br)C(=N)N.O; reaction energy 8 ± 1 kcal/mol   Ea = 47 ± 1 kcal/mol  (loss of water)
4. CC(Br)C(=N)O.N; reaction energy 9 ± 1 kcal/mol   Ea = 53 ± 1 kcal/mol  (loss of ammonia)
5. Br.C=CC(N)(N)O; reaction energy 24 ± 1 kcal/mol   Ea = 54 ± 1 kcal/mol  (loss of hydrogen bromide)
6. NC(N)(O)CCBr; reaction energy 2 ± 1 kcal/mol   Ea = 72 ± 1 kcal/mol


Start: C=NC[C@@]1(CN)O[C@H]1C
1. C=NCC(CN)C(C)=O; reaction energy -24 ± 1 kcal/mol   Ea = 61 ± 2 kcal/mol
2. C=NC/C(=C/N)C(C)O; reaction energy -14 ± 1 kcal/mol   Ea = 62 ± 1 kcal/mol


Start: C=C=NC1C/C1=C\C
1. CC(CC#N)C1=CC1; reaction energy -17 ± 1 kcal/mol   Ea = 31 ± 1 kcal/mol  ([3,3] sigmatropic shift)
2. C=C/N=C/CC#CC; reaction energy -15 ± 1 kcal/mol   Ea = 48 ± 1 kcal/mol
3. C#CN1[C@@H]2C[C@@]21CC; reaction energy 34 ± 1 kcal/mol   Ea = 64 ± 1 kcal/mol